Computed reactions, easiest found (gas phase, electronic energies; relative to separate molecules; from a machine-learned potential)

# N#CCC1CS1.c1cc[nH]c1
  C1=C[C@@H]2N[C@H]1N=C2C[C@H]1CS1   ΔE +21.5 ± 0.8 kcal/mol   barrier 37.4 ± 0.8 kcal/mol
  N=C(C[C@@H]1CS1)[C@H]1C=CN=C1   ΔE +11.2 ± 0.8 kcal/mol   barrier 48.7 ± 0.8 kcal/mol
  N=C(CC1CS1)n1cccc1   ΔE -8.8 ± 0.8 kcal/mol   barrier 61.2 ± 0.8 kcal/mol

# S=C1[C@@H]2C[C@]12CCl
  C=C(C=C=S)CCl   ΔE -20.0 ± 0.5 kcal/mol   barrier 37.8 ± 0.5 kcal/mol
  C=CC(=C=S)CCl   ΔE -18.9 ± 0.5 kcal/mol   barrier 40.2 ± 0.5 kcal/mol
  SC1=CC/C1=C\Cl   ΔE -11.7 ± 0.5 kcal/mol   barrier 42.1 ± 0.5 kcal/mol
  C=C1CC(Cl)C1=S   ΔE -18.0 ± 0.5 kcal/mol   barrier 50.0 ± 2.1 kcal/mol
  S=C1CC=C1CCl   ΔE -18.1 ± 0.5 kcal/mol   barrier 63.5 ± 2.1 kcal/mol
  S=C1C=CC1CCl   ΔE -16.9 ± 0.5 kcal/mol   barrier 64.3 ± 2.1 kcal/mol
  C=C1C(=S)C1CCl   ΔE +5.0 ± 0.5 kcal/mol   barrier 65.4 ± 0.5 kcal/mol
  SC1=C2CC12CCl   ΔE +33.1 ± 0.5 kcal/mol   barrier 71.4 ± 0.5 kcal/mol